Calculated relative energies of isomers, kJ/mol (gas phase, electronic energies; best shapes found)

C=NC1CC(=S)NCCC1=S < C=NC1CC(S)=NCCC1=S < CN1C2CC(=S)N1CCC2=S < CN1C2CC(=S)N1CC=C2S < CN1C2=C(S)CCN1C(=S)C2 < C[NH+]1C2C=C([S-])N1CCC2=S < C[NH+]1C2CC(=S)N1[CH-]CC2=S
0, 39 ± 3, 75 ± 3, 82 ± 3, 194 ± 3, 197 ± 3, 359 ± 4

---

CC(C=O)C(C)(C)N < C=C(N)[C@H](C)[C@H](C)O < C[C@@H]1[C@@H](O)C[C@]1(C)N
0, 14 ± 2, 44 ± 2

---

C=CC(=S)C(=S)C=C < C=CC1=[S+]CC=C1[S-] < C=C=C(S)C(=S)C=C
0, 13 ± 9, 55 ± 2

---

O=C(Br)C(O)CCl < O=C(Br)C(Cl)CO < O[C@@]1(Br)OC[C@@H]1Cl < O[C@@]1(Br)OC[C@H]1Cl
0, 7 ± 2, 81 ± 2, 86 ± 2